Isomers, calculated energies in kJ/mol (gas phase, no zero-point energy; best shapes found; ±2 kJ/mol)

CN1C=CCC1CCl  0
C/N=C/CC/C=C/Cl  48
C/N=C/[C@H]1C[C@H]1CCl  56
C/N=C/[C@H]1C[C@@H]1CCl  58
C[N+]1=CCC[C-]1CCl  102

C[C@@H]1O[C@@H](CC(=O)F)CN1C  0
C=C(F)O[C@H]1CN(C)[C@H](C)O1  112
C=C(F)O/C=C\N(C)C(C)O  174
C=C(F)O/C=C/N(C)C(C)O  180

CCCC(S)C/C=N/C  0
CCCC1CCN(C)S1  0
CCCC(=S)CCNC  15
C=CC(CCC)SNC  54
CC/C=C\CCN(C)S  75

C/N=C(/CBr)C(=O)Cl  0
CN1CC(=O)C1(Cl)Br  63
C=NC/C(Br)=C(\O)Cl  69
CN1CC1(Br)C(=O)Cl  74
CN1CC1(Cl)C(=O)Br  76
C=[N+](C)/C(Br)=C(/[O-])Cl  128